Computed activation energies (gas phase, electronic energies; from a machine-learned potential, ±0.5 kcal/mol)

Start: C=COC(C)CCC
  C/C=C/CC.CC=O   activation energy 47 kcal/mol  (loss of acetaldehyde)
  C=CCCC.CC=O   activation energy 48 kcal/mol  (loss of acetaldehyde)
  C=CCCC.C=CO   activation energy 66 kcal/mol
  C#C.CCCC(C)O   activation energy 81 kcal/mol  (loss of acetylene)

---

Start: C=C1CO[C@H](O)[C@]1(F)CF
  C=C(CO)C(F)(C=O)CF   activation energy 44 kcal/mol